Computed reactant, transition state and product (electronic energies, gas phase; from a machine-learned potential, ±1.5 kJ/mol)

NNC(F)F → F.N/N=C\F (loss of hydrogen fluoride)

Reactant (Å):
N -1.02 -0.34 0.69
N 0.37 -0.17 0.54
C 0.74 -0.06 -0.81
F 0.04 0.92 -1.48
F 0.50 -1.20 -1.47
H -1.50 0.55 0.75
H -1.18 -0.85 1.55
H 0.75 0.61 1.06
H 1.80 0.19 -0.89

Transition state (Å), 201 kJ/mol above it:
N -1.03 -0.69 0.67
N 0.25 -0.17 0.42
C 0.76 -0.30 -0.76
F 0.84 1.83 -0.61
F 0.17 -1.03 -1.64
H -1.71 0.05 0.48
H -1.07 -0.90 1.66
H 0.53 0.80 0.71
H 1.75 0.06 -1.00

Product (Å), at -4 kJ/mol:
N -0.96 -0.66 0.55
N 0.18 -0.06 0.06
C 0.56 -0.34 -1.11
F 1.39 1.68 1.69
F -0.16 -1.13 -1.91
H -1.63 -0.88 -0.17
H -1.35 -0.07 1.26
H 1.01 1.05 1.11
H 1.47 0.04 -1.54

Bond lengths, start to saddle to product (Å; atoms in order): N2–H8 1.01, 1.05, 1.74; C3–F4 1.37, 2.14, 3.55; F4–H8 2.65, 1.70, 0.94